Computed reactions, easiest found (electronic energies, gas phase; products apart; closed-shell steps only; machine-learned potential, ±0.6 kcal/mol)

# C=CCC(O)CCF
  C=CC.O/C=C\CF   Ea = 61 kcal/mol, reaction energy +23 kcal/mol  (loss of propene)
  C=CCC(O)C=C.F   Ea = 66 kcal/mol, reaction energy +15 kcal/mol  (loss of hydrogen fluoride)
  C=CC/C=C/CF.O   Ea = 72 kcal/mol, reaction energy +16 kcal/mol  (loss of water)
  C[C@H]1C[C@H](CCF)O1   Ea = 73 kcal/mol, reaction energy +7 kcal/mol
  FCCC1CCCO1   Ea = 78 kcal/mol, reaction energy -8 kcal/mol
  C[C@H]1C[C@@H](O)C[C@@H]1F   Ea = 92 kcal/mol, reaction energy -17 kcal/mol
  C=CC.O=CCCF   Ea = 93 kcal/mol, reaction energy +16 kcal/mol  (loss of propene)
  C=CCC=O.CCF   Ea = 93 kcal/mol, reaction energy +16 kcal/mol

* * *

# C#CCC(O)[Si](C)(C)C
  C=C=C.C[Si](C)(C)C=O   Ea = 44 kcal/mol, reaction energy +20 kcal/mol
  C#C/C=C/[Si](C)(C)C.O   Ea = 63 kcal/mol, reaction energy +8 kcal/mol  (loss of water)
  C#C/C=C\[Si](C)(C)C.O   Ea = 63 kcal/mol, reaction energy +7 kcal/mol  (loss of water)
  C.C#CCC1O[Si]1(C)C   Ea = 68 kcal/mol, reaction energy +14 kcal/mol  (loss of methane)
  C[Si](C)(C)/C=C1/CC1O   Ea = 74 kcal/mol, reaction energy +2 kcal/mol
  C[Si](C)(C)C1C/C1=C/O   Ea = 74 kcal/mol, reaction energy -2 kcal/mol
  C=C1CC([Si](C)(C)C)O1   Ea = 78 kcal/mol, reaction energy -8 kcal/mol
  C/C=C1/CC(O)[Si]1(C)C   Ea = 89 kcal/mol, reaction energy -8 kcal/mol
  C#CC.C[Si](C)(C)C=O   Ea = 92 kcal/mol, reaction energy +19 kcal/mol